Isomers by computed energy, kcal/mol (gas phase, electronic energies; best shapes found)

CC(=S)C(=O)OC(N)=O < C[C@]12O[C@H](NS1)OC2=O < CC1(SNC=O)OC1=O < CC(=S)C(=O)ONC=O < CC(=S)C(=O)OC1NO1
0.0, 17.3 ± 0.7, 35.1 ± 0.6, 51.9 ± 0.6, 72.9 ± 0.6

N=CC1=CN=CC1=N < N=C=C1C=NC=C1N < N=CC1=CN=C=C1N
0.0, 4.5 ± 2.2, 53.8 ± 2.2

C=C(C)CSC(=O)Cc1ccncc1 < C=CCCSC(=O)Cc1ccncc1 < O=C(Cc1ccncc1)SCC1CC1 < O/C(=C\c1ccncc1)SCC1CC1 < O=C(/C=C1\C=CN=CC1)SCC1CC1
0.0, 2.9 ± 1.0, 8.3 ± 1.0, 24.0 ± 1.0, 35.6 ± 1.0

C=C(BS)C(=O)F < O=C=C(S)CBF < CBC(=S)C(=O)F < [BH2-]=CC(=[SH+])C(=O)F < O=C(F)C12C[BH-]1[SH+]2
0.0, 3.9 ± 0.5, 30.1 ± 0.5, 34.7 ± 0.5, 39.2 ± 0.5

C=C[C@H](N)[C@](C)(Cl)SC < CS[C@@](C)(Cl)[C@H]1N[C@@H]1C < C=[C-][C@H]([NH3+])[C@](C)(Cl)SC
0.0, 6.5 ± 0.6, 66.2 ± 0.6

N#CSC1=NOCC1 < N#CN1OCCC1=S < C/C=C(\N=O)SC#N < C=CC(N=O)SC#N < N#CS[C@]12C[C@H]1ON2 < N#CSN1[C]CCO1 < N#CSC1=CC[OH+][N-]1
0.0, 9.6 ± 0.6, 27.5 ± 0.6, 28.0 ± 0.6, 46.0 ± 0.6, 51.6 ± 0.6, 57.1 ± 0.6